Isomers by computed energy, kJ/mol (electronic energies, gas phase; best shapes found; from a machine-learned potential)

| isomer | energy |
|---|---|
| N#CC1CCCO1 | 0 |
| N#C/C=C/CCO | 24 ± 2 |
| N#C[C@@H]1C[C@H]1CO | 50 ± 2 |
| N#CCC1CCO1 | 61 ± 2 |
| N=C=C[C@@H]1C[C@@H]1O | 168 ± 2 |
| N=C=C=CCCO | 191 ± 2 |

| isomer | energy |
|---|---|
| C=C(N)/C=C(\O)C(=C)C | 0 |
| C=C(N)/C=C(/O)C(=C)C | 37 ± 3 |
| C=C(C)C1=CC(N)(O)C1 | 56 ± 3 |
| C=C(C)C1(O)C=C(N)C1 | 69 ± 3 |
| C=C(C)C(C)(O)C=C=N | 77 ± 3 |

| isomer | energy |
|---|---|
| O=C=CC(=O)Br | 0 |
| O=C=C(Br)C=O | 72 ± 2 |
| O=C1OC=C1Br | 127 ± 2 |
| O=C=C(Br)[C]O | 232 ± 2 |
| O=C=C=COBr | 265 ± 2 |

| isomer | energy |
|---|---|
| CSO/C=C/C#N | 0 |
| CS(=O)/C=C\C#N | 18 ± 2 |
| [CH2-][s+]1ccc(=N)o1 | 77 ± 2 |
| [CH2-][S+](O)/C=C\C#N | 137 ± 2 |
| C[S+](O)/[C-]=C\C#N | 152 ± 2 |
| C[S+]1[CH-]C(C#N)O1 | 250 ± 2 |

| isomer | energy |
|---|---|
| CCB(O)C1=NS1 | 0 |
| CCBON=C=S | 127 ± 2 |
| CC[BH-](C#[S+])N=O | 307 ± 3 |
| CCBC(=S)N=O | 328 ± 2 |

| isomer | energy |
|---|---|
| BrCc1occ2c1CCSN2 | 0 |
| C=Cc1c(NS)coc1CBr | 59 ± 3 |
| C=CC1=C(CBr)OC/C1=N/S | 76 ± 3 |
| C=c1occ(NS)/c1=C\CBr | 101 ± 3 |
| C/C=c1/c(NS)co/c1=C\Br | 110 ± 3 |
| C/C=c1/c(NS)co/c1=C/Br | 138 ± 3 |
| C=CC1=C(CBr)[O+]=CC1N[S-] | 245 ± 9 |

| isomer | energy |
|---|---|
| OC1=NC(=S)CCC1 | 0 |
| CCCC(=O)N=C=S | 5 ± 2 |
| OC1(N=C=S)CCC1 | 87 ± 2 |

| isomer | energy |
|---|---|
| C=C/N=C/C(=O)O | 0 |
| C=C/N=C\C(=O)O | 10 ± 2 |
| C=CN1CC(=O)O1 | 184 ± 2 |
| C=CN(O)C=C=O | 269 ± 2 |
| C#COC/C=N/O | 357 ± 2 |

| isomer | energy |
|---|---|
| CC1N=C(Br)C(=O)N1 | 0 |
| CC1N=C(O)C(Br)=N1 | 37 ± 2 |
| CC(N=C=O)/N=C/Br | 61 ± 2 |
| C/C=N/C(Br)OC#N | 181 ± 2 |
| CC(/N=C/Br)=N\[C]O | 286 ± 2 |

| isomer | energy |
|---|---|
| CCC(=O)C(CC)=C(C)C | 0 |
| C=C(C)/C(CC)=C(\O)CC | 37 ± 2 |
| C/C=C(\O)C(CC)=C(C)C | 41 ± 2 |
| CC/C(O)=C1/C(C)C1(C)C | 102 ± 2 |